Calculated barriers (gas phase, electronic energies; relative to separate molecules; closed-shell steps only)

From CSN(C)C(C)(N)C(C)C

| product | barrier (kcal/mol) |
|---|---|
| C=S.CNC(C)(N)C(C)C | 51.9 ± 0.7 |
| CC(=N)C(C)C.CNSC | 54.1 ± 0.7 |
| C/N=C(\C)C(C)C.C=S.N | 56.6 ± 0.7 |
| C=NC(C)(N)C(C)C.CS | 60.8 ± 2.1 |
| CSN(C)C(C)=C(C)C.N | 78.0 ± 0.7 |
| CSN(C)C(C)([NH3+])[C-](C)C | 83.7 ± 0.7 |
| C.CSN(C)C(=N)C(C)C | 87.0 ± 0.7 |
| CCC.CSN(C)C(C)=N | 87.9 ± 0.7 |

---

From C[C@]12C[C@@]1(Br)NCO2

| product | barrier (kcal/mol) |
|---|---|
| C=C1NCOC1(C)Br | 25.2 ± 0.6 |
| [CH2-]/[NH+]=C(/Br)CC(C)=O | 46.8 ± 0.6 |
| CC1=CC1(Br)NCO | 73.7 ± 0.6 |

---

From C=CC(=N)C#N.CCC(C)N=N

| product | barrier (kcal/mol) |
|---|---|
| C=CC(=[NH2+])C#N.CCC(C)N=[N-] | 26.5 ± 2.2 |
| C=CC(N)(C#N)N/N=C(\C)CC | 35.0 ± 0.8 |

---

From CCOC1CNCNN1

| product | barrier (kcal/mol) |
|---|---|
| C1=NNCNC1.CCO | 61.6 ± 0.6 |
| C=NCC(NN)OCC | 63.5 ± 0.6 |
| C=NNC(CN)OCC | 67.2 ± 0.7 |
| CCOC1[CH-]NCN[NH2+]1 | 75.2 ± 0.6 |
| CCO[C-]1CNCN[NH2+]1 | 83.6 ± 0.7 |

---

From CC(C)CCC(F)=S

| product | barrier (kcal/mol) |
|---|---|
| C=C(C)C.C=C(F)S | 54.9 ± 0.6 |
| CC(C)C/C=C(\F)S | 62.5 ± 0.6 |
| CC(C)CC=C=S.F | 63.2 ± 0.6 |
| CC1CCC(=S)C1.F | 72.0 ± 0.6 |

---

From C#C/C(O)=C\O

| product | barrier (kcal/mol) |
|---|---|
| C=C=C(O)C=O | 37.6 ± 0.2 |
| C#CC(=O)CO | 63.6 ± 0.2 |

---

From C=NC1(OC)CCC(=C)NN1

| product | barrier (kcal/mol) |
|---|---|
| C=C1CC/C(=N/C)NN1.C=O | 46.7 ± 0.8 |
| C=C(CC/C(=N/C)OC)N=N | 51.4 ± 0.8 |
| C=NC1(OC)CCC(C)=NN1 | 57.8 ± 0.8 |
| COC12CC=C(CCN1)NN2 | 61.0 ± 0.8 |
| C=NCC(=N)CCC(=N)OC | 72.4 ± 0.8 |
| C=N[C@]1(OC)CC[C@]2(C)NN21 | 75.9 ± 0.9 |
| C=N/C(=N/NC(=C)CC)OC | 110.3 ± 0.8 |

---

From O=C1NNC1=C=S

| product | barrier (kcal/mol) |
|---|---|
| N=C([O-])C(=N)C#[S+] | 39.2 ± 2.1 |
| OC1=NNC1=C=S | 68.0 ± 0.5 |
| O=C1NN=C1C=S | 68.9 ± 0.7 |

---

From C[C@H]1CN1[C@@](C)(O)C(=O)Cl

| product | barrier (kcal/mol) |
|---|---|
| CC(=O)N1CC1C.Cl.[C-]#[O+] | 29.4 ± 0.7 |
| C/C(=N/CC(C)O)C(=O)Cl | 60.0 ± 0.7 |
| C[C@H]1CN1[C@@]1(C)O[C@]1(O)Cl | 60.3 ± 0.7 |
| C=CCNC(C)(O)C(=O)Cl | 66.9 ± 0.7 |
| C/C(O)=C(/O)Cl.CC1=NC1 | 67.0 ± 0.7 |
| C.CC1CN1C(=O)C(=O)Cl | 88.4 ± 0.7 |

---

From CC=C=C([SiH3])NC

| product | barrier (kcal/mol) |
|---|---|
| C=N.CCC#C[SiH3] | 50.4 ± 0.5 |
| C/C=C\C([SiH3])=N\C | 54.1 ± 0.5 |
| CCC([SiH3])=C=NC | 66.9 ± 0.5 |
| C=CC#CNC.[SiH4] | 73.0 ± 0.5 |

---

From N[C@@]1(C=O)[C@@H](Cl)[C@H]1Cl

| product | barrier (kcal/mol) |
|---|---|
| Cl.N=C(C=O)/C=C\Cl | 30.9 ± 0.7 |
| NC(=C=O)C(Cl)CCl | 52.3 ± 2.1 |
| NC(=C/O)/C(Cl)=C/Cl | 54.9 ± 0.7 |
| N/C(C=O)=C(\Cl)CCl | 57.1 ± 0.6 |

---

From C/C=C(\O)C(=O)C(C)SC

| product | barrier (kcal/mol) |
|---|---|
| CS[C@H](C)[C@]1(O)C(=O)[C@H]1C | 44.3 ± 0.7 |
| C/C=C(O)/C(O)=C/C.C=S | 50.1 ± 0.7 |
| C=[S+]C(C)/C([O-])=C(/O)CC | 55.8 ± 2.1 |
| CC/C(O)=C1\OCSC1C | 66.2 ± 0.8 |
| CS[C@H](C)/C(O)=C1/O[C@H]1C | 67.4 ± 2.1 |
| C/C=C(O)/C(O)=C(/C)SC | 71.9 ± 0.7 |
| CCC(=O)C(=O)C(C)SC | 73.5 ± 0.7 |
| C=C/C(O)=C(\O)C(C)SC | 81.3 ± 0.7 |
| CC=C=O.CSC(C)C=O | 112.4 ± 0.7 |